Computed reactions, easiest found (gas phase, electronic energies; products apart; ±0.6 kcal/mol)

Reactions of CC1(O)CC=C=NO1
  C=CC#N.CC(=O)O   energy change -78.7 kcal/mol   barrier 1.1 kcal/mol  (retro-[4+2] cycloaddition)
  CC(=O)CCC#[N+][O-]   energy change -32.7 kcal/mol   barrier 38.4 kcal/mol
  CC(=O)CC=C=NO   energy change -22.8 kcal/mol   barrier 40.9 kcal/mol

Reactions of CC1OCN1C
  C/C=N\C.C=O   energy change 7.0 kcal/mol   barrier 37.8 kcal/mol  (retro-[2+2] cycloaddition)
  C=NC.CC=O   energy change 0.6 kcal/mol   barrier 40.8 kcal/mol  (retro-[2+2] cycloaddition)
  C/C=N/C.C=O   energy change 3.5 kcal/mol   barrier 41.1 kcal/mol  (retro-[2+2] cycloaddition)

Reactions of [BH3-]/[N+](C)=C\C1CC1
  BN(C)C=C1CC1.[H][H]   energy change 18.4 kcal/mol   barrier 44.5 kcal/mol  (loss of hydrogen)
  BN(C)/C=C/CC   energy change -35.0 kcal/mol   barrier 50.2 kcal/mol
  [BH3-][N+](C)=C=CCC   energy change 9.2 kcal/mol   barrier 64.1 kcal/mol
  C[NH+]1[BH2-]C1C1CC1   energy change -0.4 kcal/mol   barrier 69.8 kcal/mol
  [BH3-][N+](=C)/C=C/CC   energy change -2.9 kcal/mol   barrier 87.6 kcal/mol
  BN=CC1CC1.C   energy change -8.0 kcal/mol   barrier 87.8 kcal/mol  (loss of methane)

Reactions of C=C=C(O)CN(C)C
  C=CC(=O)CN(C)C   energy change -22.7 kcal/mol   barrier 50.1 kcal/mol  ([1,3] hydrogen shift)
  C=CC(=C)O.C=NC   energy change -0.6 kcal/mol   barrier 57.6 kcal/mol
  C=C=C=CN(C)C.O   energy change 16.6 kcal/mol   barrier 86.9 kcal/mol  (loss of water)
  C=C=C=O.CN(C)C   energy change 22.1 kcal/mol   barrier 97.6 kcal/mol